Computed activation energies (gas phase, electronic energies; ±2 kJ/mol)

Reactant: C=C(F)C(O)CCO
Product: C[C@@]1(F)OCC[C@H]1O
Barrier: 227 kJ/mol

Reactant: C=C(F)C(O)CCO
Product: C[C@@]1(F)O[C@H]1CCO
Barrier: 283 kJ/mol

Reactant: C=C(F)C(O)CCO
Product: O[C@@H]1CCOC[C@@H]1F
Barrier: 320 kJ/mol

Reactant: C=C(F)C(O)CCO
Product: C=C=C(O)CCO.F
Barrier: 336 kJ/mol

Reactant: C=C(F)C(O)CCO
Product: C=C(F)C(C)O.C=O
Barrier: 394 kJ/mol

Reactant: C=C(F)C(O)CCO
Product: C=C(F)C=O.CCO
Barrier: 395 kJ/mol